Computed reactions and their energies (gas phase, electronic energies; from a machine-learned potential, ±0.4 kcal/mol)

C/C=C(CCC)\C(C)=C\O

| product | reaction energy (kcal/mol) | kind |
|---|---|---|
| C=C/C(CCC)=C(/C)CO | +5.2 | [1,5] hydrogen shift |
| C/C=C(/CCC)C(C)C=O | -4.1 | [1,3] hydrogen shift |